Computed activation energies (gas phase, electronic energies; relative to separate molecules; ±0.6 kcal/mol)

product, barrier (kcal/mol)

# CC1(F)NC1=S.NC1OCN1N
C[C@]1(F)N[C@@H]1SN[C@@H]1OCN1N	52

# CC[C@H]1C=N[C@H](O)S1
CCC(S)/C=N\C=O	41
CCC(C=N)SC=O	51
CCC(=S)C/N=C\O	59

# NP1CCC1O.OC1=CN1
NP1CCC1O.O=C1CN1	24